Lowest calculated barriers found (gas phase, no zero-point energy; products apart; closed-shell steps only)

Start: CNC(=O)CP(=O)(O)O
* C/[NH+]=C(\O)CP(=O)([O-])O, ΔE +20 ± 1 kcal/mol   activation energy 25 ± 1 kcal/mol  ([1,5] hydrogen shift)
* C/N=C(\O)CP(=O)(O)O, ΔE +15 ± 1 kcal/mol   activation energy 39 ± 1 kcal/mol
* CN/C(O)=C/P(=O)(O)O, ΔE +15 ± 1 kcal/mol   activation energy 52 ± 1 kcal/mol
* C=P(O)(O)O.CN=C=O, ΔE +64 ± 1 kcal/mol   activation energy 62 ± 1 kcal/mol
* CN/C(O)=C\P(=O)(O)O, ΔE +24 ± 1 kcal/mol   activation energy 64 ± 1 kcal/mol  ([1,3] hydrogen shift)

Start: CP(C)CNC(=O)C[Si](C)(C)C
* CP(C)CN/C(O)=C/[Si](C)(C)C, ΔE +24 ± 1 kcal/mol   activation energy 61 ± 1 kcal/mol  ([1,3] hydrogen shift)
* CP(C)CN=C=O.C[Si](C)(C)C, ΔE +20 ± 1 kcal/mol   activation energy 86 ± 1 kcal/mol
* CP(C)CNC[Si](C)(C)CC=O, ΔE +31 ± 1 kcal/mol   activation energy 113 ± 2 kcal/mol

Start: C#CCCNC(=O)CS
* C#CCC/N=C(/O)CS, ΔE +16 ± 1 kcal/mol   activation energy 49 ± 1 kcal/mol  ([1,3] hydrogen shift)
* C#CCCN/C(O)=C\S, ΔE +22 ± 1 kcal/mol   activation energy 63 ± 1 kcal/mol  ([1,3] hydrogen shift)
* C=C1CCN1C(=O)CS, ΔE -6 ± 1 kcal/mol   activation energy 78 ± 1 kcal/mol
* SCC1NCC=C=CO1, ΔE +35 ± 1 kcal/mol   activation energy 82 ± 1 kcal/mol
* C#CCCNC=O.C=S, ΔE +32 ± 1 kcal/mol   activation energy 85 ± 1 kcal/mol
* C#CCCN=C=O.CS, ΔE +20 ± 1 kcal/mol   activation energy 88 ± 1 kcal/mol  (loss of methanethiol)

Start: CC(=O)NCP(C)C
* C/C(O)=N\CP(C)C, ΔE +15 ± 1 kcal/mol   activation energy 47 ± 1 kcal/mol  ([1,3] hydrogen shift)
* C=C(O)NCP(C)C, ΔE +25 ± 1 kcal/mol   activation energy 67 ± 1 kcal/mol  ([1,3] hydrogen shift)
* CC(=N)OCP(C)C, ΔE +17 ± 1 kcal/mol   activation energy 67 ± 1 kcal/mol  ([1,3] shift of a group)
* C.CP(C)CN=C=O, ΔE +17 ± 1 kcal/mol   activation energy 85 ± 1 kcal/mol  (loss of methane)
* CCP(C)NC(C)=O, ΔE -9 ± 1 kcal/mol   activation energy 92 ± 1 kcal/mol

Start: CCNC(=O)COP(=O)(OC)OC
* CCN=C=O.COP(=O)(OC)OC, ΔE +18 ± 1 kcal/mol   activation energy 90 ± 1 kcal/mol

Start: O=C(O)CNC(=O)COP(=O)(O)O
* O=C(O)CNC1(O)COP(=O)(O)O1, ΔE +18 ± 1 kcal/mol   activation energy 31 ± 1 kcal/mol
* NCC(=O)O.O=C1COP(=O)(O)O1, ΔE +25 ± 1 kcal/mol   activation energy 39 ± 1 kcal/mol
* O=C(COP(=O)(O)O)NC=C(O)O, ΔE +22 ± 1 kcal/mol   activation energy 48 ± 1 kcal/mol
* O.O=C=CNC(=O)COP(=O)(O)O, ΔE +45 ± 1 kcal/mol   activation energy 81 ± 1 kcal/mol  (loss of water)

Start: NCC(=O)NCc1ccc(F)cc1
* NCC1=NCC2(C=CC(F)=CC2)O1, ΔE +36 ± 1 kcal/mol   activation energy 86 ± 1 kcal/mol
* CN.O=C=NCc1ccc(F)cc1, ΔE +23 ± 1 kcal/mol   activation energy 90 ± 1 kcal/mol  (loss of methylamine)
* C=NC(=O)CN.Fc1ccccc1, ΔE +36 ± 1 kcal/mol   activation energy 93 ± 1 kcal/mol
* N=Cc1ccc(F)cc1.NCC=O, ΔE +36 ± 1 kcal/mol   activation energy 94 ± 1 kcal/mol

Start: CNC(=O)CCc1ccccc1
* C/N=C1/CC[C@@H]2C=CC=C[C@H]2O1, ΔE +43 ± 1 kcal/mol   activation energy 87 ± 1 kcal/mol

Start: COC(=O)CC(=O)NCCCl
* COC(=O)C/C(O)=N\CCCl, ΔE +15 ± 1 kcal/mol   activation energy 51 ± 1 kcal/mol  ([1,3] hydrogen shift)
* C=C(O)OC.O=C=NCCCl, ΔE +45 ± 1 kcal/mol   activation energy 56 ± 1 kcal/mol
* COC1(O)CC(=O)N1CCCl, ΔE +25 ± 1 kcal/mol   activation energy 57 ± 1 kcal/mol
* COC(=O)/C=C(/O)NCCCl, ΔE +14 ± 1 kcal/mol   activation energy 57 ± 1 kcal/mol  ([1,3] hydrogen shift)
* C=CNC(=O)CC(=O)OC.Cl, ΔE +18 ± 1 kcal/mol   activation energy 63 ± 1 kcal/mol  (loss of hydrogen chloride)
* COC1(O)C/C(=N/CCCl)O1, ΔE +39 ± 1 kcal/mol   activation energy 64 ± 1 kcal/mol
* COC(=O)CC(=O)NC(C)Cl, ΔE -3 ± 1 kcal/mol   activation energy 65 ± 1 kcal/mol
* O=C1CC(O)(NCCCl)CO1, ΔE +14 ± 1 kcal/mol   activation energy 83 ± 1 kcal/mol
* C=CCl.COC(=O)CC(N)=O, ΔE +22 ± 1 kcal/mol   activation energy 89 ± 1 kcal/mol
* C=NC(=O)CC(=O)OC.CCl, ΔE +36 ± 1 kcal/mol   activation energy 110 ± 1 kcal/mol  (loss of chloromethane)

Start: Nc1ccc(CNC(=O)CCl)cc1
* Nc1ccc(C/N=C(/O)CCl)cc1, ΔE +17 ± 1 kcal/mol   activation energy 51 ± 1 kcal/mol  ([1,3] hydrogen shift)
* NC1=CCC2(C=C1)CN2C(=O)CCl, ΔE +52 ± 1 kcal/mol   activation energy 79 ± 1 kcal/mol
* N=C1C=CC(CNC(=O)CCl)=CC1, ΔE +26 ± 1 kcal/mol   activation energy 82 ± 1 kcal/mol  (hydrogen shift)
* CCl.Nc1ccc(CN=C=O)cc1, ΔE +19 ± 1 kcal/mol   activation energy 89 ± 1 kcal/mol  (loss of chloromethane)

Start: C=CCC(=O)NC
* C=CC/C(O)=N\C, ΔE +14 ± 1 kcal/mol   activation energy 46 ± 1 kcal/mol  ([1,3] hydrogen shift)
* C=CC.CN=C=O, ΔE +18 ± 1 kcal/mol   activation energy 58 ± 1 kcal/mol  (loss of propene)
* C=C/C=C(/O)NC, ΔE +21 ± 1 kcal/mol   activation energy 62 ± 1 kcal/mol  ([1,3] hydrogen shift)
* CN1CCCC1=O, ΔE -16 ± 1 kcal/mol   activation energy 79 ± 2 kcal/mol
* C#C.C=C(O)NC, ΔE +62 ± 1 kcal/mol   activation energy 83 ± 1 kcal/mol  (loss of acetylene)

Start: CNC(=O)CCC(C)=O
* CNC1(O)CC=C(C)O1, ΔE +23 ± 1 kcal/mol   activation energy 41 ± 1 kcal/mol
* CN1C(=O)CCC1(C)O, ΔE -5 ± 1 kcal/mol   activation energy 46 ± 1 kcal/mol
* C=C1CCC(O)(NC)O1, ΔE +23 ± 1 kcal/mol   activation energy 49 ± 1 kcal/mol
* C=C(O)CC/C(O)=N/C, ΔE +28 ± 1 kcal/mol   activation energy 60 ± 1 kcal/mol
* CN/C(O)=C\CC(C)=O, ΔE +25 ± 1 kcal/mol   activation energy 64 ± 1 kcal/mol  ([1,3] hydrogen shift)
* C=C(O)CCC(=O)NC, ΔE +13 ± 1 kcal/mol   activation energy 70 ± 1 kcal/mol  ([1,3] hydrogen shift)
* CNC(=O)C/C=C(/C)O, ΔE +7 ± 1 kcal/mol   activation energy 72 ± 1 kcal/mol  ([1,3] hydrogen shift)